Calculated reaction path (gas phase, electronic energies; machine-learned potential, ±0.02 eV)

C/C=C\NCSC → C=C/C=N/CSC.[H][H] (loss of hydrogen)

Reactant (Å):
C -0.542 2.926 1.000
C -1.484 1.789 1.263
C -1.185 0.514 0.984
N 0.033 0.079 0.473
C 0.059 -1.125 -0.314
S 1.748 -1.776 -0.287
C 1.635 -2.867 -1.715
H -1.010 3.884 1.213
H -0.218 2.948 -0.045
H 0.358 2.857 1.616
H -2.436 1.991 1.729
H -1.884 -0.281 1.207
H 0.623 0.809 0.106
H -0.628 -1.844 0.133
H -0.230 -0.978 -1.362
H 2.610 -3.329 -1.837
H 0.893 -3.647 -1.557
H 1.394 -2.305 -2.616

Transition state (Å), 2.82 eV above it:
C -0.472 2.653 1.349
C -1.562 1.797 1.320
C -1.342 0.488 0.877
N -0.123 0.165 0.488
C 0.021 -1.066 -0.264
S 1.784 -1.444 -0.380
C 1.672 -2.747 -1.618
H -0.622 3.723 1.406
H 0.215 2.288 -0.122
H 0.474 2.283 1.719
H -2.573 2.179 1.329
H -2.183 -0.172 0.677
H 0.319 1.386 -0.144
H -0.503 -1.879 0.243
H -0.380 -0.971 -1.277
H 2.685 -3.087 -1.815
H 1.083 -3.587 -1.256
H 1.242 -2.366 -2.542

Product (Å), at +1.38 eV:
C -0.578 2.743 1.666
C -1.354 1.660 1.761
C -1.130 0.434 0.986
N -0.234 0.354 0.084
C -0.111 -0.915 -0.588
S 1.440 -1.686 -0.049
C 1.387 -3.108 -1.150
H -0.779 3.625 2.253
H 0.894 2.830 -1.975
H 0.271 2.751 0.997
H -2.198 1.650 2.440
H -1.775 -0.421 1.216
H 0.711 2.277 -1.513
H -0.946 -1.594 -0.375
H -0.048 -0.741 -1.662
H 2.274 -3.703 -0.947
H 0.504 -3.717 -0.962
H 1.404 -2.793 -2.192

Bond lengths, start to saddle to product (Å; atoms in order): C1–H9 1.09, 1.67, 3.93; N4–H13 1.01, 1.44, 2.67; H9–H13 2.30, 0.91, 0.74


C=C(C)/C(C)=N/C(N)O → C=C(C)/C(C)=N/C=O.N (loss of ammonia)

Reactant (Å):
C 1.232 -1.862 1.788
C 0.810 -0.652 1.397
C 0.931 0.547 2.289
C 0.188 -0.446 0.066
C 0.073 -1.633 -0.853
N -0.215 0.743 -0.187
C -0.849 1.024 -1.461
N -1.112 2.440 -1.474
O -2.061 0.329 -1.633
H 1.142 -2.736 1.162
H 1.675 -2.000 2.764
H -0.050 0.971 2.494
H 1.408 0.273 3.227
H 1.513 1.330 1.807
H 1.050 -2.094 -0.995
H -0.583 -2.379 -0.403
H -0.346 -1.369 -1.816
H -0.210 0.692 -2.286
H -0.407 2.925 -0.939
H -1.149 2.809 -2.412
H -2.712 0.838 -1.138

Transition state (Å), 1.65 eV above it:
C 1.340 -1.865 1.782
C 0.902 -0.668 1.370
C 1.102 0.567 2.196
C 0.197 -0.513 0.074
C -0.016 -1.734 -0.779
N -0.178 0.674 -0.231
C -0.888 0.867 -1.482
N -1.404 2.313 -1.442
O -2.089 0.273 -1.624
H 1.198 -2.763 1.198
H 1.853 -1.968 2.727
H 0.145 1.023 2.441
H 1.628 0.324 3.117
H 1.673 1.312 1.644
H 0.944 -2.180 -1.037
H -0.589 -2.476 -0.223
H -0.575 -1.496 -1.677
H -0.184 0.765 -2.323
H -1.144 2.795 -0.588
H -1.203 2.868 -2.264
H -2.378 1.628 -1.481

Product (Å), at +0.09 eV:
C 1.347 -1.852 1.864
C 0.891 -0.754 1.248
C 1.006 0.609 1.858
C 0.238 -0.844 -0.078
C 0.062 -2.192 -0.721
N -0.137 0.256 -0.612
C -0.816 0.324 -1.826
N -1.421 3.200 -1.090
O -1.972 0.008 -1.975
H 1.261 -2.836 1.429
H 1.821 -1.781 2.832
H 0.021 1.052 1.994
H 1.504 0.551 2.824
H 1.567 1.278 1.206
H 1.028 -2.676 -0.855
H -0.545 -2.833 -0.082
H -0.435 -2.106 -1.682
H -0.224 0.794 -2.622
H -0.917 2.724 -0.353
H -1.651 4.124 -0.752
H -2.295 2.703 -1.211

Bond lengths, start to saddle to product (Å; atoms in order): C7–N8 1.44, 1.54, 3.03; O9–H21 0.96, 1.39, 2.82; N8–H21 2.29, 1.19, 1.01


Fc1ccc(Cl)o1 → O=C(F)C=C=CCl

Reactant (Å):
F 1.045 -1.083 -2.042
C 0.523 -0.485 -1.001
C 0.408 0.813 -0.665
C -0.268 0.796 0.607
C -0.485 -0.505 0.897
Cl -1.215 -1.278 2.212
O -0.002 -1.321 -0.087
H 0.749 1.658 -1.231
H -0.550 1.637 1.215

Transition state (Å), 3.11 eV above it:
F 0.985 -0.541 -2.589
C 0.637 -0.777 -1.306
C 0.196 0.455 -0.665
C -0.210 0.385 0.606
C -0.303 0.091 1.894
Cl -1.785 -0.260 2.662
O 0.710 -1.868 -0.846
H 0.195 1.381 -1.215
H -0.216 1.366 1.368

Product (Å), at +0.45 eV:
F 0.848 -0.798 -2.671
C 0.732 -0.852 -1.329
C 0.033 0.352 -0.834
C -0.217 0.489 0.445
C -0.446 0.610 1.720
Cl -1.891 0.019 2.453
O 1.157 -1.768 -0.715
H -0.263 1.099 -1.558
H 0.253 1.081 2.395

Changing bonds at start, saddle and product (Å; atoms numbered as listed): C4–H9 1.07, 1.24, 2.09; C5–O7 1.37, 3.52, 3.76; C5–H9 2.17, 1.38, 1.08